Calculated reaction energies (gas phase, electronic energies; products apart; ±0.6 kcal/mol)

Reactant: CCC(C)COC(N)=O
Product: CCC(C)COC(=N)O
Reaction energy: +19.5 kcal/mol

Reactant: CCC(C)COC(N)=O
Product: C=C(C)CC.NC(=O)O
Reaction energy: +12.9 kcal/mol

Reactant: CCC(C)COC(N)=O
Product: CCC(C)CO.N=C=O
Reaction energy: +25.1 kcal/mol

Reactant: CCC(C)COC(N)=O
Product: CC[C@H]1CO[C@@](N)(O)C1
Reaction energy: +15.3 kcal/mol

Reactant: CCC(C)COC(N)=O
Product: CC(CO)CCC(N)=O
Reaction energy: +8.6 kcal/mol


Reactant: COC1=C(C)N1
Product: CO[C]C(C)=N
Reaction energy: -6.3 kcal/mol

Reactant: COC1=C(C)N1
Product: C=C1N=C1OC.[H][H]
Reaction energy: +5.6 kcal/mol